Ring closure (ring of 4): 6 computed examples (gas phase, electronic energies; closed-shell steps only; from a machine-learned potential, ±0.03 eV)

(reaction energy, barrier; eV)
- C/C=C\C(=C=O)COCBr → CC1C=C(COCBr)C1=O: -0.02, 1.39
- C=C(O)/C(C)=C(\Br)OC → COC1(Br)CC(O)=C1C: -0.14, 1.65
- CC/C(F)=C(\Cl)C(C)=N → CCC1(F)NC(C)=C1Cl: 0.47, 2.01
- CNC(=O)/C(Cl)=C(/C)SC → CNC1=C(Cl)C(C)(SC)O1: 1.51, 2.25
- C/C=C\C(=O)ON=C=O → CC1C=C(ON=C=O)O1: 1.70, 2.75
- C=CC1=CC1SC → CS[C@@H]1C2=CC[C@@H]21: 1.71, 3.08